Calculated reactions, lowest barriers found (gas phase, electronic energies; products apart; from a machine-learned potential, ±0.6 kcal/mol)

Start: C=C=NC(C)(C)C(=O)F
→ C=C(C)C(=O)F.CC#N: Ea = 34.0 kcal/mol; ΔE -10.9 kcal/mol
→ C#CN1C(C)(C)C1(O)F: Ea = 59.4 kcal/mol; ΔE 43.0 kcal/mol
→ C=C1N=C(C)C(C)(F)O1: Ea = 64.5 kcal/mol; ΔE -13.7 kcal/mol
→ CC(C)=C=O.N#CCF: Ea = 72.2 kcal/mol; ΔE 20.7 kcal/mol